Computed reactions, easiest found (gas phase, electronic energies; products apart; closed-shell steps only; machine-learned potential)

From C#CC(=C=O)/N=C(/F)N(C)S
1. C#CC1(S)N=C(F)N(C)C1=O; barrier 17.6 ± 2.1 kcal/mol, energy change -48.2 ± 0.8 kcal/mol
2. C#CC1(C=O)N=C(F)N(C)S1; barrier 22.7 ± 0.8 kcal/mol, energy change -17.4 ± 0.8 kcal/mol
3. C#C/C(C=O)=N\C(F)=[N+](\C)[S-]; barrier 37.1 ± 0.8 kcal/mol, energy change 4.6 ± 0.8 kcal/mol  ([1,6] hydrogen shift)
4. O=CC1=C=CCN(S)C(F)=N1; barrier 67.2 ± 2.1 kcal/mol, energy change -11.4 ± 0.8 kcal/mol

From CCN(C)C(=N)CO
1. CCNC.N#CCO; barrier 61.5 ± 0.6 kcal/mol, energy change 19.3 ± 0.6 kcal/mol
2. CC[NH+](C)/C([NH-])=C/O; barrier 71.6 ± 0.6 kcal/mol, energy change 47.4 ± 0.6 kcal/mol  ([1,3] hydrogen shift)
3. C=C.CNC(=N)CO; barrier 79.9 ± 0.6 kcal/mol, energy change 21.8 ± 0.6 kcal/mol  (loss of ethylene)
4. C=O.CCN(C)C=N; barrier 93.6 ± 0.6 kcal/mol, energy change 22.0 ± 0.6 kcal/mol  (loss of formaldehyde)

From N=NC1(Br)CS1
1. Br[C-]1C[SH+]1.N#N; barrier 25.5 ± 0.5 kcal/mol, energy change -0.3 ± 0.4 kcal/mol  (loss of nitrogen)
2. BrC1=NNSC1; barrier 28.4 ± 0.4 kcal/mol, energy change -14.7 ± 0.4 kcal/mol  ([1,3] shift of a group)
3. Br.[N-]=NC1=[S+]C1; barrier 31.5 ± 0.4 kcal/mol, energy change 27.2 ± 0.5 kcal/mol  (loss of hydrogen bromide)
4. N=NC(=S)CBr; barrier 43.6 ± 0.5 kcal/mol, energy change -4.2 ± 0.4 kcal/mol

From CC(C)C(C)C1=CO1
1. CC(C)C(C)C=C=O; barrier 3.9 ± 2.0 kcal/mol, energy change -67.8 ± 0.3 kcal/mol

From NC1=C(F)[C@@H]2O[C@H]12
1. [NH2+]=C1C(F)=CC1[O-]; barrier 8.1 ± 0.5 kcal/mol, energy change 1.8 ± 0.5 kcal/mol  (ring opening)
2. Nc1cocc1F; barrier 37.4 ± 2.1 kcal/mol, energy change -54.1 ± 0.5 kcal/mol  (ring opening)

From CC/C(=C\SC)CCl
1. C.C/C=C(/C=S)CCl; barrier 68.2 ± 0.6 kcal/mol, energy change 17.6 ± 0.6 kcal/mol  (loss of methane)
2. C.C/C=C(\C=S)CCl; barrier 73.5 ± 0.6 kcal/mol, energy change 15.9 ± 0.6 kcal/mol  (loss of methane)